Calculated reactions, lowest barriers found (gas phase, electronic energies; relative to separate molecules; products apart, ions in contact; ±0.03 eV)

C=C(N)CN.O=C1OCCS1
1. N=C(CN)CC1(O)OCCS1; Ea = 0.91 eV; energy change -0.22 eV  (addition)
2. C=C(N)CNC1(O)OCCS1; Ea = 1.69 eV; energy change 0.15 eV  (addition)
3. C=C(N)CNC(=O)SCCO; Ea = 1.90 eV; energy change -0.54 eV

* * *

C=NN=C=CN.Oc1ncco1
1. C=N/N=C(/CN)n1ccoc1=O; Ea = 1.02 eV; energy change -2.10 eV  (addition)
2. NC=C=NNCOc1ncco1; Ea = 1.11 eV; energy change -0.59 eV  (addition)
3. NC=C=NN1C[C@@]2(O)N=C[C@@H]1O2; Ea = 1.34 eV; energy change -0.27 eV  ([4+2] cycloaddition)
4. NC=C=N/N=C\[C@@H]1C=N[C@@H](O)O1; Ea = 2.31 eV; energy change -0.27 eV  (addition)

* * *

CC/C(C)=C(/P)CCN
1. C=C(P)C(C)CC.C=N; Ea = 2.30 eV; energy change 1.01 eV
2. C=C/C(P)=C(/C)CC.N; Ea = 2.85 eV; energy change 0.50 eV  (loss of ammonia)

* * *

Nc1ccc(CC(O)=[OH+])cc1
1. [NH2+]=C1C=CC(CC(=O)O)C=C1; Ea = 0.42 eV; energy change -0.30 eV  ([1,4] hydrogen shift)
2. [NH2+]=C1C=CC(CC(=O)O)=CC1; Ea = 1.25 eV; energy change -0.18 eV  (hydrogen shift)
3. Nc1ccc(CC#[O+])cc1.O; Ea = 2.27 eV; energy change 0.71 eV  (loss of water)
4. N=C1C=CC(CC(O)=[OH+])=CC1; Ea = 3.65 eV; energy change 1.54 eV  ([1,3] hydrogen shift)